Calculated barriers (electronic energies, gas phase; relative to separate molecules)

**C=CC(=O)CS(C)=O.P**
1. C/C=C(/CS(C)=O)OP; Ea = 158 ± 9 kJ/mol
2. C=CC(O)(P)CS(C)=O; Ea = 190 ± 3 kJ/mol


**CO/C=C/C(C)=O**
1. COC1C=C(C)O1; Ea = 165 ± 1 kJ/mol
2. COC=C=C(C)O; Ea = 270 ± 1 kJ/mol
3. C/C(O)=C/C1CO1; Ea = 281 ± 1 kJ/mol
4. C=C(O)/C=C/OC; Ea = 284 ± 1 kJ/mol
5. C#CC(C)=O.CO; Ea = 338 ± 1 kJ/mol
6. COCC1CC1=O; Ea = 340 ± 8 kJ/mol
7. COC1CC(=O)C1; Ea = 342 ± 1 kJ/mol


**C=COC.CC/C=C/C(C)=O**
1. C/C=C/[C@@H](C(C)=O)[C@@H](C)OC; Ea = 155 ± 2 kJ/mol